Substitution at oxygen: 4 computed examples (gas phase, electronic energies; relative to the pair in contact; products in contact; ±0.7 kcal/mol)

reaction energy, barrier in kcal/mol
O=C=NC[N+](=O)[O-].[CH2-]C#N | N#CC[O-].O=C=NCN=O | -15.3 | 13.0
CC#CCN=C=O.O=[N+]=O | CC#CCN([O-])C#[O+].N#[O+] | 5.4 | 23.1
O=C=NCCC(=O)O.O=[N+]=O | O=C=NCCC#[O+].O=[N+]([O-])O | 16.4 | 33.8
CC(=O)CN=C=O.O=[N+]=O | CC(=O)CN([O-])C#[O+].N#[O+] | 20.8 | 38.5